Isomers by computed energy, kcal/mol (electronic energies, gas phase; best shapes found; machine-learned potential)

CP(O)CC(C)(F)Cl  0.0
CP(O)CC(F)CCl  4.6 ± 0.6
CP(O)C(C)(F)CCl  5.0 ± 0.6

CC1(O)C=CC1=O  0.0
C=C1C(=O)CC1O  2.3 ± 0.3
C[C@]12O[C@H]1CC2=O  12.7 ± 0.3
C=COC(C)=C=O  19.9 ± 0.3
C[C@]12O[C@H]1C=C2O  39.6 ± 0.3

N=C1CSC1=C=CCl  0.0
C=C(N)C(=S)C#CCl  3.3 ± 0.6
NC1=C(C#CCl)SC1  7.0 ± 0.6

CBOC(N)CC  0.0
BOC(C)(N)CC  9.4 ± 0.5
C[BH2-]OC(=[NH2+])CC  18.7 ± 0.5